Computed reactions, easiest found (electronic energies, gas phase; products apart; closed-shell steps only; machine-learned potential)

Start: CC(C)(F)[C@H](CCl)[C@@]1(C)CN1
1. C=C(C)[C@H](CCl)[C@@]1(C)CN1.F; activation energy 61 ± 1 kcal/mol, ΔE 15 ± 1 kcal/mol  (loss of hydrogen fluoride)
2. C=C(CN)C(CCl)C(C)(C)F; activation energy 68 ± 1 kcal/mol, ΔE -8 ± 1 kcal/mol
3. C/N=C(\C)C(CCl)C(C)(C)F; activation energy 72 ± 1 kcal/mol, ΔE -13 ± 1 kcal/mol

---

Start: C=C(CC)[C@]1(O)CC[C@@H]1Cl
1. CC[C@]1(C)O[C@]12CC[C@@H]2Cl; activation energy 64 ± 1 kcal/mol, ΔE 6 ± 1 kcal/mol
2. C=C(CC)C1=C(Cl)CC1.O; activation energy 71 ± 1 kcal/mol, ΔE 10 ± 1 kcal/mol  (loss of water)
3. C=C(CC)C(=O)CCCCl; activation energy 76 ± 1 kcal/mol, ΔE -19 ± 1 kcal/mol
4. C=C(CC)C(=O)C(Cl)CC; activation energy 82 ± 1 kcal/mol, ΔE -17 ± 1 kcal/mol

---

Start: CC/C(CN)=C(\O)C(C)CC
1. CC[C@H](CN)C(=O)[C@@H](C)CC; activation energy 60 ± 1 kcal/mol, ΔE -11 ± 1 kcal/mol  ([1,3] hydrogen shift)

---

Start: CO[C@H](C)[C@](O)(N=O)OC
1. COC(=O)C(C)OC.N=O; activation energy 40 ± 1 kcal/mol, ΔE 5 ± 1 kcal/mol
2. C=O.COC(C)/C(O)=N/O; activation energy 45 ± 1 kcal/mol, ΔE -6 ± 1 kcal/mol  (loss of formaldehyde)
3. C=COC.CO/C(O)=N\O; activation energy 48 ± 1 kcal/mol, ΔE 9 ± 1 kcal/mol
4. CO.COC(C)C(=O)N=O; activation energy 49 ± 1 kcal/mol, ΔE 19 ± 1 kcal/mol  (loss of methanol)
5. CN=O.COC(C)C(=O)O; activation energy 57 ± 1 kcal/mol, ΔE -9 ± 1 kcal/mol

---

Start: COC(=O)Cc1cccc(N[N+](=O)[O-])c1
1. COC(=O)Cc1cccc(/N=[N+](\[O-])O)c1; activation energy 36 ± 1 kcal/mol, ΔE 7 ± 1 kcal/mol  ([1,3] hydrogen shift)
2. COC(=O)CC1=CC=CC(=N)C1ON=O; activation energy 47 ± 1 kcal/mol, ΔE 13 ± 1 kcal/mol  ([2,3] sigmatropic shift)
3. COC(=O)CC1=CC(=N)C(ON=O)C=C1; activation energy 49 ± 1 kcal/mol, ΔE 14 ± 1 kcal/mol  (sigmatropic shift)

---

Start: C=C1O/[N+]1=C1/[BH-]2C(Cl)C21
1. O=C1C/[N+]1=C1/[BH-]2C(Cl)C21; activation energy 8 ± 2 kcal/mol, ΔE -44 ± 1 kcal/mol  ([1,3] shift of a group)
2. O=C1CBC(/C=C/Cl)=N1; activation energy 20 ± 2 kcal/mol, ΔE -90 ± 1 kcal/mol

---

Start: C=NOC#CC(N)(O)C(C)C
1. C#N.CC(C)C(N)(O)C=C=O; activation energy 11 ± 1 kcal/mol, ΔE -62 ± 1 kcal/mol  (loss of hydrogen cyanide)
2. C=NOC#CC(=O)C(C)C.N; activation energy 40 ± 1 kcal/mol, ΔE 5 ± 1 kcal/mol  (loss of ammonia)
3. C=NOC(O)=C=C(N)C(C)C; activation energy 46 ± 1 kcal/mol, ΔE -14 ± 1 kcal/mol  ([1,3] shift of a group)
4. C#CON=C.CC(C)C(N)=O; activation energy 51 ± 1 kcal/mol, ΔE -2 ± 1 kcal/mol
5. C=NOC#CC(=N)C(C)C.O; activation energy 52 ± 1 kcal/mol, ΔE 8 ± 1 kcal/mol  (loss of water)
6. C=NOC#CC([NH3+])(O)[C-](C)C; activation energy 74 ± 1 kcal/mol, ΔE 70 ± 1 kcal/mol  ([1,3] hydrogen shift)
7. C=NO/C=C1/OC1(N)C(C)C; activation energy 76 ± 1 kcal/mol, ΔE -7 ± 1 kcal/mol
8. C=NO/C=C1/NC1(O)C(C)C; activation energy 86 ± 2 kcal/mol, ΔE -3 ± 1 kcal/mol

---

Start: CCC(F)(C=N)C(C)C
1. C/C=C(\C=N)C(C)C.F; activation energy 59 ± 1 kcal/mol, ΔE 12 ± 1 kcal/mol  (loss of hydrogen fluoride)
2. CCC(C=N)=C(C)C.F; activation energy 59 ± 1 kcal/mol, ΔE 11 ± 1 kcal/mol  (loss of hydrogen fluoride)
3. C=CC.CC/C(F)=C\N; activation energy 61 ± 1 kcal/mol, ΔE 31 ± 1 kcal/mol  (loss of propene)
4. CCC(=C=N)C(C)C.F; activation energy 71 ± 1 kcal/mol, ΔE 21 ± 1 kcal/mol  (loss of hydrogen fluoride)
5. C=N.CCC(F)=C(C)C; activation energy 75 ± 1 kcal/mol, ΔE 27 ± 1 kcal/mol

---

Start: CC1(S)OCNCC1=O
1. CC(=S)C(=O)CNCO; activation energy 38 ± 1 kcal/mol, ΔE 9 ± 1 kcal/mol
2. CC(=O)C(=O)CNCS; activation energy 49 ± 1 kcal/mol, ΔE 2 ± 1 kcal/mol
3. C/C(S)=C(\O)CNC=O; activation energy 65 ± 1 kcal/mol, ΔE -11 ± 1 kcal/mol
4. C[C@]1(S)OCN2C[C@]21O; activation energy 66 ± 1 kcal/mol, ΔE 23 ± 1 kcal/mol
5. CC1(S)OCNC=C1O; activation energy 71 ± 1 kcal/mol, ΔE 7 ± 1 kcal/mol  ([1,3] hydrogen shift)
6. C=C(S)C(=O)CNCO; activation energy 76 ± 1 kcal/mol, ΔE 9 ± 1 kcal/mol
7. C[C@]12OCNC[C@@]1(O)S2; activation energy 84 ± 1 kcal/mol, ΔE 5 ± 1 kcal/mol

---

Start: C=C=C(C=O)C(C)C
1. C#C/C(=C\O)C(C)C; activation energy 48 ± 1 kcal/mol, ΔE 8 ± 1 kcal/mol  ([1,5] hydrogen shift)
2. C=CC.CC#CC=O; activation energy 60 ± 1 kcal/mol, ΔE 30 ± 1 kcal/mol  (loss of propene)

---

Start: CS(=O)(=O)Cc1cccc(C=[N+]=[N-])c1
1. CS(=O)(=O)CC1=CC2=CN=NC2C=C1; activation energy 37 ± 1 kcal/mol, ΔE 21 ± 1 kcal/mol  (ring closure (ring of 5))
2. CS(=O)(O)=Cc1cccc(C=[N+]=[N-])c1; activation energy 66 ± 1 kcal/mol, ΔE 44 ± 1 kcal/mol  ([1,3] hydrogen shift)

---

Start: [SiH3]Cc1cccc(C2CC2)c1
1. C=CCc1cccc(C[SiH3])c1; activation energy 63 ± 2 kcal/mol, ΔE -5 ± 1 kcal/mol
2. C/C=C/c1cccc(C[SiH3])c1; activation energy 63 ± 2 kcal/mol, ΔE -9 ± 1 kcal/mol
3. [SiH3]CC1=CC2=CCCC1C=C2; activation energy 95 ± 1 kcal/mol, ΔE 53 ± 1 kcal/mol  ([1,5] shift of a group)